Calculated relative energies of isomers, kcal/mol (electronic energies, gas phase; best shapes found; from a machine-learned potential, ±0.6 kcal/mol)

isomer,energy
O=C(CS)NCCCl,0
CC(Cl)OC(=N)CS,15
N=C(CS)OCCCl,17
N/C(=C/S)OCCCl,30

isomer,energy
OC1(OS)CNCC(F)=N1,0
O=C1CNCC(F)(S)NO1,18
OC1=CNCC(F)(S)N1O,32
O[C@]12CNC[C@@](F)(S)N1O2,33

isomer,energy
Cc1ccc(C(O)S)cc1,0
C=C1C=CC(C(O)S)C=C1,28
CC1=CC[C@]2(C=C1)O[C@H]2S,43

isomer,energy
OCC1=CCCS1,0
C/C=C\C(=S)CO,12
C1CSC2(C1)CO2,12

isomer,energy
COCCC(=N)OCc1cccs1,0
C=C1SC=CC1NC(=O)CCOC,1
C=C=CC(=S)COC(=N)CCOC,48

isomer,energy
C=C(Cl)C=C=O,0
CC#CC(=O)Cl,6
CC(Cl)=C=C=O,11
C=C(Cl)C#CO,33